Computed reactions and their energies (gas phase, no zero-point energy; products apart; machine-learned potential, ±0.5 kcal/mol)

reactant: CC1(O)CNC1=O
product: C=C(C)O.N=C=O
reaction energy: 4.5 kcal/mol

reactant: CC1(O)CNC1=O
product: CC(=O)CN.[C-]#[O+]
reaction energy: 2.2 kcal/mol

reactant: CC1(O)CNC1=O
product: CC1(O)CN=C1O
reaction energy: 16.2 kcal/mol

reactant: CC1(O)CNC1=O
product: C=C1CNC1=O.O
reaction energy: 17.8 kcal/mol